[1,3] hydrogen shift: 15 computed examples (electronic energies, gas phase; closed-shell steps only)

barrier, reaction energy in kJ/mol
- C=C1COC(=S)C(=O)C1 → C=C1C=C(O)C(=S)OC1: 261 ± 3, -39 ± 3
- CC(=O)[NH+]=C=NCc1ccccc1 → CC(=O)NC#[N+]/C=C1/C=CC=CC1: 369 ± 4, 97 ± 4
- C=C1OCCSC(S)=C1C → C=C1OCCSC(=S)C1C: 221 ± 3, -21 ± 3
- C=C1OC=NC1N=O → C=C1OC=N/C1=N/O: 253 ± 2, -96 ± 2
- CP/N=C(/S)C(=N)C(C)(N)O → CPNC(=S)C(=N)C(C)(N)O: 119 ± 3, -78 ± 3
- C[C@H]1[C@@H](O)[C@@H]1N=N → C[C@@H]1/C(=N/N)[C@@H]1O: 279 ± 2, 43 ± 2
- C=C[C@](NC)(OC)[C@H](C)O → C=[C-][C@]([NH2+]C)(OC)[C@H](C)O: 291 ± 3, 280 ± 3
- CCN(C)C(=O)S → CCN(C)C(O)=S: 112 ± 2, 2 ± 2
- CC1SCC(=O)CN1C → CC1SC=C(O)CN1C: 272 ± 3, 21 ± 3
- C/C(CN(CS)C(O)O)=N\N → C/C(C[NH+](C[S-])C(O)O)=N\N: 113 ± 3, 35 ± 3
- C=[N+](C)CC(C)=O → C=[N+](C)/C=C(\C)O: 272 ± 2, 36 ± 2
- COC1CC(=O)C(=C=O)C1=O → COC1=C(O)C(=C=O)C(=O)C1: 350 ± 2, 63 ± 2
- C=[N+](C)COC → COC=[N+](C)C: 278 ± 2, -71 ± 2
- C#CP(C)NC(N)=S → C#CP(C)/N=C(/[NH3+])[S-]: 211 ± 2, 121 ± 2
- C[C@@H](C=O)[C@H](C)N[SiH3] → C/C(=C/O)C(C)N[SiH3]: 306 ± 2, 29 ± 2